Calculated reactions, lowest barriers found (gas phase, electronic energies; relative to the pair in contact; products in contact; closed-shell steps only; from a machine-learned potential, ±0.7 kcal/mol)

From CN(C)/C=C\C(F)F.[Br-]

| product | barrier (kcal/mol) | reaction energy (kcal/mol) |
|---|---|---|
| CBr.C[N-]/C=C\C(F)F | 44.9 | 40.0 |


From CN(C)/C=C/c1ccc(F)cc1.[Br-]

| product | barrier (kcal/mol) | reaction energy (kcal/mol) |
|---|---|---|
| CBr.C[N-]/C=C/c1ccc(F)cc1 | 50.6 | 42.0 |


From CN(C)/C=C/c1cccs1.[Br-]

| product | barrier (kcal/mol) | reaction energy (kcal/mol) |
|---|---|---|
| CBr.C[N-]/C=C/c1cccs1 | 46.9 | 40.6 |
| C=[NH+]C.[Br-].[CH-]=Cc1cccs1 | 112.4 | 67.2 |


From CN(C)/C=C/C(F)F.[Br-]

| product | barrier (kcal/mol) | reaction energy (kcal/mol) |
|---|---|---|
| CBr.C[N-]/C=C/C(F)F | 49.9 | 42.3 |
| CN(C)/C=C/C(F)Br.[F-] | 82.0 | 37.2 |
| C=[NH+]C.[Br-].[CH-]=CC(F)F | 107.3 | 65.4 |


From CN(C)/C=C/CC(=O)O.[Br-]

| product | barrier (kcal/mol) | reaction energy (kcal/mol) |
|---|---|---|
| CN(C)CC(Br)CC(=O)[O-] | 33.5 | 12.9 |
| CBr.C[N-]/C=C/CC(=O)O | 53.8 | 50.8 |
| CNC.O=C(O)C/C=[C-]\Br | 92.8 | 63.8 |
| C#CCC(=O)O.C=NC.[Br-].[H][H] | 118.8 | 62.1 |


From CN(C)/C=C\Oc1ccccc1.[Br-]

| product | barrier (kcal/mol) | reaction energy (kcal/mol) |
|---|---|---|
| Brc1ccccc1.CN(C)/C=C\[O-] | 55.7 | 43.9 |